Calculated relative energies of isomers, kJ/mol (electronic energies, gas phase; best shapes found; machine-learned potential, ±3 kJ/mol)

isomer,energy
C[SiH2]C/C=N\C(C)=S,0
C[SiH2]/C=C/N=C(/C)S,11
C[SiH2][C@@H]1C=N[C@]1(C)S,64

---

isomer,energy
CSC(=O)P(C)C(=O)O,0
CP(C(=O)O)C(=O)CS,26
CP(C(=O)O)C1(O)CS1,52
CP(C(=O)O)C(=S)CO,59
CP(C(=O)O)C(O)C=S,75
C=[S+]/C(O)=P(/C)=C(/[O-])O,205